Calculated reactions and barriers (electronic energies, gas phase; products apart; closed-shell steps only; machine-learned potential, ±3 kJ/mol)

C[C@@H:2](N=[CH2:1])[C@H:3]1OC[C@@H:4]1N → C/[CH:2]=N/[CH3:1].N[C:4]1=[CH:3]OC1 (fragmentation): broken C2–C3, C4–H5; formed C1–H5; Ea = 249 kJ/mol, ΔE = 124 kJ/mol

C=N[C@H](C)[C@H:1]1[O:2][CH2:3][C@@H:4]1N → C=NC(C)/[CH:1]=[CH:4]/N.[O:2]=[CH2:3] (retro-[2+2] cycloaddition): broken C1–O2, C3–C4; Ea = 286 kJ/mol, ΔE = 43 kJ/mol

C=N[C@H](C)[C@H]1[O:1]C[C@@H:2]1N → C=N[C@H](C)[C@H]1[OH+:1]C[C-:2]1N (hydrogen shift): broken C2–H3; formed O1–H3; Ea = 376 kJ/mol, ΔE = 369 kJ/mol

C=N[C@H](C)[C@H:1]1OC[C@@H:2]1[NH2:3] → C=NC(C)[CH2:1]OC[CH:2]=[NH:3] (rearrangement): broken C1–C2, N3–H4; formed C1–H4; Ea = 388 kJ/mol, ΔE = -10 kJ/mol

C=N[C@@H](C)[C@@H]1O[CH2:1][C@H:2]1[NH2:3] → C=N[C@@H](C)[C@H](O[CH3:1])[CH:2]=[NH:3] (rearrangement): broken C1–C2, N3–H4; formed C1–H4; Ea = 388 kJ/mol, ΔE = -7 kJ/mol

CC[N:1]1[CH2:2][C:3](=O)[N:4]1CC → CC[N:1]=[CH2:2].CC[N:4]=[C:3]=O (retro-[2+2] cycloaddition): broken N1–N4, C2–C3; Ea = 192 kJ/mol, ΔE = -39 kJ/mol

CCN1CC(=O)[N:1]1[CH2:2][CH3:3] → CCN1CC(=O)[NH:1]1.[CH2:2]=[CH2:3] (loss of ethylene): broken N1–C2, C3–H4; formed N1–H4; Ea = 360 kJ/mol, ΔE = 111 kJ/mol

CCN1C(=[O:2])[CH2:1]N1CC → CCN1C([OH:2])=[CH:1]N1CC ([1,3] hydrogen shift): broken C1–H3; formed O2–H3; Ea = 368 kJ/mol, ΔE = 126 kJ/mol

CCN1C[C:1](=O)[N:2]1[CH2:3][CH3:4] → CCN(C[C:1](=O)[CH3:4])[N:2]=[CH2:3] (rearrangement): broken C1–N2, C3–C4; formed C1–C4; Ea = 369 kJ/mol, ΔE = 25 kJ/mol